Calculated reaction energies (gas phase, electronic energies; reactants and products apart; closed-shell steps only; from a machine-learned potential, ±0.02 eV)

Start: CC1(O)C=C(Br)NC1

| product | reaction energy (eV) | kind |
|---|---|---|
| Cc1c[nH]c(Br)c1.O | -0.30 | loss of water |
| CC1=CC(Br)=NC1.O | +0.08 | loss of water |
| C=C(Br)NCC(C)=O | +0.19 |  |
| C.OC1=CC(Br)=NC1 | +0.38 | loss of methane |
| C/C(=C/C(=N)Br)CO | +0.28 |  |
| C[C@]1(O)CN=C[C@H]1Br | -0.22 |  |

Start: CC(=S)C(C)C1=COC1

| product | reaction energy (eV) | kind |
|---|---|---|
| C=C(C=O)C(C)C(C)=S | -1.25 | ring opening |
| CC1=C2CO[C@H]2S[C@H]1C | -0.34 |  |
| C[C@H]1C2=CO[C@H]2[C@@]1(C)S | +1.24 |  |
| C=C(S)C(C)C1=COC1 | +0.18 | [1,3] hydrogen shift |

Start: C/C(O)=C(\F)C1=CNN1O

| product | reaction energy (eV) | kind |
|---|---|---|
| C/C(O)=C(F)/C(C=N)=N\O | -1.82 | ring opening |

Start: CC1C[SiH2]CCO1

| product | reaction energy (eV) | kind |
|---|---|---|
| C/C=C/[SiH2]CCO | +0.52 |  |
| C=C[SiH2]CC(C)O | +0.51 |  |
| C=C(C)OCC[SiH3] | +0.92 |  |
| CCC[SiH2]CC=O | 0.00 |  |
| C1COCC[SiH2]C1 | +0.20 |  |

Start: N=C=C(O)C(S)=C=S

| product | reaction energy (eV) | kind |
|---|---|---|
| N=C1C(=S)C(S)=C1O | -1.30 | ring closure (ring of 4) |
| N=C=C(O)C(=S)C=S | -0.64 | [1,3] hydrogen shift |

Start: C=C1OP1C.CNN=C=N

| product | reaction energy (eV) | kind |
|---|---|---|
| C=C(O)P(C)N=C=NNC | -1.56 |  |
| CNN(C#N)CC1OP1C | -1.38 | addition |
| CN(N=C=N)C1(C)OP1C | -1.32 | addition |